Computed reactions and their energies (electronic energies, gas phase; relative to separate molecules; products apart, ions in contact)

# N[C@H]1[C@@H](N)[C@@H]1S.O=Cc1ccon1

| product | reaction energy (kcal/mol) | kind |
|---|---|---|
| N[C@H]1[C@H](S)[C@H]1N[C@@H](O)c1ccon1 | -14.8 ± 0.9 | addition |
| N[C@H]1[C@H](S)[C@H]1N[C@H]1CC(C=O)=NO1 | -6.0 ± 0.9 | addition |
| N[C@H]1[C@H](S)[C@H]1N[C@@H]1CC(C=O)=NO1 | -4.4 ± 0.9 | addition |
| N[C@H]1[C@H](S)[C@H]1N[C@H]1CON=C1C=O | 2.1 ± 0.9 | addition |


# FC(CS)N=S.O=CC12CNOC1=N2

| product | reaction energy (kcal/mol) | kind |
|---|---|---|
| O=C[C@]12CNO[C@H]1N2S/N=C(/F)CS | -65.2 ± 2.2 | addition |


# C=C1NCN2CC1C2=C

| product | reaction energy (kcal/mol) | kind |
|---|---|---|
| C=C1NCN=C2CCC12 | -15.8 ± 0.7 | [1,3] shift of a group |
| C=NC(=C)C1CN=C1C | -2.0 ± 0.6 |  |
| C=C1C2CN1CN=C2C | -6.7 ± 0.6 | [1,3] hydrogen shift |
| C#CC1CNCNC1=C | -0.8 ± 0.6 |  |


# C=C(C)CN1CCCO1

| product | reaction energy (kcal/mol) | kind |
|---|---|---|
| C1=NOCC1.C=C(C)C | 4.0 ± 0.6 |  |
| C=C(C)/C=N\CCCO | -27.2 ± 0.6 |  |


# CC(C)(C)[OH2+]

| product | reaction energy (kcal/mol) | kind |
|---|---|---|
| C.CC(C)=[OH+] | 4.3 ± 0.2 | loss of methane |


# CC(=O)SC1=CC1=N

| product | reaction energy (kcal/mol) | kind |
|---|---|---|
| C=C=O.NC1=CC1=S | 17.0 ± 0.6 | loss of ketene |
| CC(=O)NC1=CC1=S | -18.9 ± 0.6 | [1,5] shift of a group |
| CC(=O)S/C=C/C#N | -46.1 ± 0.6 |  |
| CC(=S)OC=C=C=N | 5.3 ± 0.6 |  |
| C=C=O.N=C1CC1=S | 35.0 ± 0.6 | loss of ketene |